Easiest reactions found, calculated (electronic energies, gas phase; products apart; from a machine-learned potential)

Reactions of N#C[C@@]1(F)O[C@]1(F)Cl

| product | barrier (kcal/mol) | reaction energy (kcal/mol) |
|---|---|---|
| N#CC(F)(Cl)C(=O)F | 46 ± 1 | -25 ± 1 |
| N#CC(=O)C(F)(F)Cl | 47 ± 1 | -20 ± 1 |
| N#CC(F)(F)C(=O)Cl | 53 ± 1 | -24 ± 1 |
| N#C[C-](F)/[O+]=C(/F)Cl | 53 ± 2 | 47 ± 2 |

* * *

Reactions of CC1(N)CN1CCN

| product | barrier (kcal/mol) | reaction energy (kcal/mol) |
|---|---|---|
| CC(=N)CNCCN | 45 ± 1 | -15 ± 1 |
| [CH2-]/[N+](CCN)=C(/C)N | 47 ± 1 | 19 ± 1 |
| C=C(N)CNCCN | 55 ± 1 | -11 ± 1 |
| CC1(N)CNCCN1 | 62 ± 1 | -25 ± 1 |
| C=C1CN1CCN.N | 74 ± 1 | 28 ± 1 |
| C.N=C1CN1CCN | 109 ± 1 | 22 ± 1 |

* * *

Reactions of N=NC1CC=CCN1CCF

| product | barrier (kcal/mol) | reaction energy (kcal/mol) |
|---|---|---|
| NN1[C@@H]2C=CN(CCF)[C@H]1C2 | 37 ± 1 | 8 ± 1 |
| FCCN1C=C[C@@H]2C[C@H]1NN2 | 42 ± 1 | -10 ± 1 |
| FCCN1C[C@@H]2C=C[C@H]1NN2 | 51 ± 1 | 0 ± 1 |

* * *

Reactions of NC1=C(Cl)N=C(NO)C1

| product | barrier (kcal/mol) | reaction energy (kcal/mol) |
|---|---|---|
| NC1=CC(NO)N=C1Cl | 36 ± 1 | 1 ± 1 |
| NC1C=C(NO)N=C1Cl | 42 ± 1 | 8 ± 1 |
| NC1=C(Cl)N/C(=N/O)C1 | 55 ± 1 | -5 ± 1 |
| NC1C/C(=N/O)N=C1Cl | 71 ± 1 | -6 ± 1 |
| N=C1CC(NO)N=C1Cl | 85 ± 1 | 0 ± 1 |